Easiest reactions found, calculated (gas phase, no zero-point energy; reactants and products apart; ±3 kJ/mol)

reaction, barrier, reaction energy (kJ/mol)
C=C=CCCP.O=C[S+]1[BH2-]C1 >> C=C(/C=C\CP)OC[S+]1[BH2-]C1  172  -87
C=C=CCCP.O=C[S+]1[BH2-]C1 >> C=C=CCCPC=O.[BH2-]1C[SH+]1  232  10
C=C=CCCP.O=C[S+]1[BH2-]C1 >> C=C=CCCP[S+]1[BH2-]C1.C=O  243  -17
C=C=CCCP.O=C[S+]1[BH2-]C1 >> C=C=CCCPOC[S+]1[BH2-]C1  292  -80